Calculated reactions (gas phase, no zero-point energy; relative to separate molecules; ±0.8 kcal/mol)

Start: CC([SiH3])CF.NC1(O)COC1
  CC(CF)[SiH2]OC1(N)COC1.[H][H]   activation energy 40.5 kcal/mol
  C[C@@H](CF)[SiH2]OC[C@@](C)(N)O   activation energy 63.4 kcal/mol